Calculated relative energies of isomers, kcal/mol (electronic energies, gas phase; best shapes found; ±0.5 kcal/mol)

isomer,energy
BN1CNC(=O)O1,0.0
OC1=NCN(O)B1,4.7
BN(O)CN=C=O,11.2
BN1CN=C(O)O1,13.5

---

isomer,energy
CO[C@@H](Cl)[C@]1(C)S[C@@]1(C)S,0.0
CO[C@@H](Cl)[C@](C)(S)C(C)=S,1.2
C=C(S)[C@@](C)(S)[C@H](Cl)OC,4.7